Computed reactions and barriers (gas phase, electronic energies; reactants and products apart; closed-shell steps only; machine-learned potential)

reactant: CS/C(=C/[NH2:2])[CH2:1]C
product: CS/C(C=[NH:2])=[CH:1]/C.[H:3][H:4]
bonds: broken C1–H3, N2–H4; formed H3–H4
reaction energy: 137 ± 2 kJ/mol
barrier: 278 ± 2 kJ/mol

reactant: CS/C(=C/[NH2:3])[CH2:2][CH3:1]
product: CSC(C=[NH:3])=[CH2:2].[CH4:1]
bonds: broken C1–C2, N3–H4; formed C1–H4
reaction energy: 80 ± 2 kJ/mol
barrier: 298 ± 2 kJ/mol

reactant: C[CH2:1]/[C:2](=C\N)[S:3]C
product: C[CH:1]=[C:2]=CN.C[SH:3]
bonds: broken C1–H4, C2–S3; formed S3–H4
reaction energy: 162 ± 2 kJ/mol
barrier: 377 ± 2 kJ/mol

reactant: CS/[C:2](=C/[NH2:3])[CH2:1]C
product: CS[C:2]C=[NH:3].C[CH3:1]
bonds: broken C1–C2, N3–H4; formed C1–H4
reaction energy: 265 ± 2 kJ/mol
barrier: 394 ± 2 kJ/mol

* * *

reactant: C(N=[CH2:2])=[CH2:1]
product: C1=N[CH2:2][CH2:1]1
bonds: formed C1–C2
reaction energy: 23 ± 1 kJ/mol
barrier: 169 ± 1 kJ/mol

reactant: C(N=[CH2:2])=[CH2:1]
product: C(=N/[CH:2])/[CH3:1]
bonds: broken C2–H3; formed C1–H3
reaction energy: 113 ± 1 kJ/mol
barrier: 254 ± 1 kJ/mol

reactant: C=CN=[CH2:1]
product: C=C[N+]#[C-:1].[H:2][H:3]
bonds: broken C1–H2, C1–H3; formed H2–H3
reaction energy: 138 ± 1 kJ/mol
barrier: 373 ± 1 kJ/mol

* * *

reactant: CC(=[NH:1])[O:2][O:3]C(C)=[O:4]
product: CC([NH:1][O:4]C(C)=[O:3])=[O:2]
bonds: broken O2–O3; formed N1–O4
reaction energy: -147 ± 2 kJ/mol
barrier: 137 ± 9 kJ/mol

reactant: C[C:3](OOC([CH3:1])=[NH:2])=[O:4]
product: C[C:3]1([OH:4])OOC(=[CH2:1])[NH:2]1
bonds: broken C1–H5; formed N2–C3, O4–H5
reaction energy: 62 ± 3 kJ/mol
barrier: 239 ± 3 kJ/mol

* * *

reactant: C/C(Cl)=C(/[C:1](C)=[C:2]=N)[CH3:3]
product: C/C(Cl)=C1/[C:1](C)([CH:2]=N)[CH2:3]1
bonds: broken C3–H4; formed C1–C3, C2–H4
reaction energy: 33 ± 3 kJ/mol
barrier: 231 ± 9 kJ/mol

reactant: C/C(Cl)=C(\C)[C:1](C)=C=[NH:2]
product: C/C(Cl)=C(\C)[CH:1](C)C#[N:2]
bonds: broken N2–H3; formed C1–H3
reaction energy: -107 ± 3 kJ/mol
barrier: 274 ± 3 kJ/mol

reactant: CC(=C=N)/C(C)=[C:1](/[CH3:2])[Cl:3]
product: CC(=C=N)C(C)=[C:1]=[CH2:2].[ClH:3]
bonds: broken C1–Cl3, C2–H4; formed Cl3–H4
reaction energy: 117 ± 3 kJ/mol
barrier: 289 ± 3 kJ/mol

* * *

reactant: C1[SiH2]C12[CH:3]=[CH:4]2.CC(=[CH2:1])[NH:2]C
product: C/C([CH2:1][C@@H:3]1[C@]2(C[SiH2]2)[CH2:4]1)=[N:2]\C
bonds: broken N2–H5; formed C1–C3, H5–C4
reaction energy: -229 ± 3 kJ/mol
barrier: 62 ± 3 kJ/mol

reactant: C1[SiH2]C12[CH:3]=[CH:4]2.CNC(=[CH2:1])[CH3:2]
product: CNC([CH2:1][C@H:4]1[C@]2(C[SiH2]2)[CH2:3]1)=[CH2:2]
bonds: broken C2–H5; formed C1–C4, H5–C3
reaction energy: -223 ± 3 kJ/mol
barrier: 92 ± 3 kJ/mol

reactant: C1=[CH:3][C:4]12[SiH2][CH2:5]2.CN[C:2](C)=[CH2:1]
product: CN[C@:2]1(C)[CH2:1][CH2:5][SiH2][C:4]2=C[C@@H:3]12
bonds: broken C4–C5; formed C1–C5, C2–C3
reaction energy: -257 ± 3 kJ/mol
barrier: 159 ± 3 kJ/mol

* * *

reactant: C/N=[C:1]1/C(S)[CH2:2]1.C=CC(S)(Br)[SH:3]
product: C=C[C@](S)(Br)[S:3]/[C:1](=N\C)[C@H](S)[CH3:2]
bonds: broken C1–C2, S3–H4; formed C1–S3, C2–H4
reaction energy: -191 ± 4 kJ/mol
barrier: 168 ± 4 kJ/mol

reactant: C/[N:1]=C1\C[CH:2]1S.SC(S)(Br)[CH:4]=[CH2:3]
product: C[N:1](C1=[C:2](S)C1)[CH:4](C(S)(S)Br)[CH3:3]
bonds: broken C2–H5; formed N1–C4, H5–C3
reaction energy: -41 ± 4 kJ/mol
barrier: 208 ± 9 kJ/mol

reactant: C/N=C1\CC1[SH:1].SC(S)(Br)[CH:3]=[CH2:2]
product: C/N=C1\CC1[S:1][CH2:2][CH2:3]C(S)(S)Br
bonds: broken S1–H4; formed S1–C2, H4–C3
reaction energy: -113 ± 4 kJ/mol
barrier: 209 ± 4 kJ/mol

* * *

reactant: C=C1C(=C)C(C)CC2=C1[CH2:1][CH2:2]2
product: C=C1C(=C)C(C)CC(=[CH2:2])C1=[CH2:1]
bonds: broken C1–C2
reaction energy: -25 ± 2 kJ/mol
barrier: 149 ± 2 kJ/mol

reactant: C=C1C2=C(CC2)CC([CH3:3])[C:1]1=[CH2:2]
product: C=C1C2=C(CC2)C[C@H]2[C@:1]1([CH3:2])[CH2:3]2
bonds: broken C3–H4; formed C1–C3, C2–H4
reaction energy: 21 ± 2 kJ/mol
barrier: 322 ± 9 kJ/mol

* * *

reactant: CO/N=C/[C:1](C)([OH:2])[O:3][SiH3]
product: CO/N=C/[C:1](C)=[O:2].[SiH3][OH:3]
bonds: broken C1–O3, O2–H4; formed O3–H4
reaction energy: 34 ± 3 kJ/mol
barrier: 191 ± 3 kJ/mol

reactant: CO/N=C/[C:1](O)([CH3:2])[O:3][SiH3]
product: CO/N=C/[C:1](O)=[CH2:2].[SiH3][OH:3]
bonds: broken C1–O3, C2–H4; formed O3–H4
reaction energy: 64 ± 3 kJ/mol
barrier: 251 ± 3 kJ/mol

reactant: CO/N=[CH:1]/[C:2](C)(O[SiH3])[OH:3]
product: CON=[C:1]=[C:2](C)O[SiH3].[OH2:3]
bonds: broken C1–H4, C2–O3; formed O3–H4
reaction energy: 157 ± 3 kJ/mol
barrier: 330 ± 3 kJ/mol

* * *

reactant: O=C1N[C:2](=[CH2:1])S1.ON1C[N:3]2[O:4][CH:5]12
product: O=C1N[C:2]2(S1)[CH2:1][N:3]2CN(O)[CH:5]=[O:4]
bonds: broken N3–O4, N3–C5; formed C1–N3, C2–N3
reaction energy: -301 ± 4 kJ/mol
barrier: 122 ± 4 kJ/mol

* * *

reactant: C=C(C)C/C(N)=C(/C)[NH:1]C[NH2:2]
product: C=C(C)C/C(N)=C(/C)[N-:1]C[NH3+:2]
bonds: broken N1–H3; formed N2–H3
reaction energy: 215 ± 3 kJ/mol
barrier: 234 ± 3 kJ/mol

* * *

reactant: C[C:2](C#N)(C=[CH2:1])[O:3]C=[NH:4]
product: C/[C:2](C#N)=C\[CH2:1][NH:4]C=[O:3]
bonds: broken C2–O3; formed C1–N4
reaction energy: -95 ± 3 kJ/mol
barrier: 149 ± 3 kJ/mol

reactant: C[C:2](C#N)(C=[CH2:1])[O:3][CH:4]=N
product: C/[C:2](C#N)=C\[CH3:1].N=[C:4]=[O:3]
bonds: broken C2–O3, C4–H5; formed C1–H5
reaction energy: -75 ± 3 kJ/mol
barrier: 205 ± 3 kJ/mol

reactant: C=C[C:1](C)(C#[N:2])[O:3]C=[NH:4]
product: C=C[C:1](C)=C=[N:2][NH:4]C=[O:3]
bonds: broken C1–O3; formed N2–N4
reaction energy: 105 ± 3 kJ/mol
barrier: 219 ± 3 kJ/mol

reactant: C=CC(C)(OC=[NH:3])[C:1]#[N:2]
product: C=CC1(C)OC=[N:3][C:1]1=[NH:2]
bonds: broken N3–H4; formed C1–N3, N2–H4
reaction energy: -54 ± 3 kJ/mol
barrier: 259 ± 3 kJ/mol

reactant: C[C:2](C#N)(C=[CH2:1])[O:3]C=[NH:4]
product: C/[C:2](C#N)=C/[CH2:1][NH:4]C=[O:3]
bonds: broken C2–O3; formed C1–N4
reaction energy: -102 ± 3 kJ/mol
barrier: 264 ± 3 kJ/mol

* * *

reactant: CO[SiH2:1]C=[C:2]=O
product: CO/[SiH:1]=C\[CH:2]=O
bonds: broken Si1–H3; formed C2–H3
reaction energy: 90 ± 2 kJ/mol
barrier: 182 ± 2 kJ/mol

reactant: CO[SiH2:1][CH:2]=C=O
product: CO[SiH:1]=[C:2]=C=O.[H:3][H:4]
bonds: broken Si1–H3, C2–H4; formed H3–H4
reaction energy: 198 ± 2 kJ/mol
barrier: 291 ± 2 kJ/mol

reactant: O=[C:3]=[CH:2][SiH2]O[CH3:1]
product: O=[C:3]1[CH2:1]O[SiH2][CH2:2]1
bonds: broken C1–H4; formed C1–C3, C2–H4
reaction energy: -37 ± 2 kJ/mol
barrier: 311 ± 2 kJ/mol

reactant: C([SiH2]O[CH3:1])=[C:2]=[O:3]
product: C1=[C:2]([OH:3])[CH2:1]O[SiH2]1
bonds: broken C1–H4; formed C1–C2, O3–H4
reaction energy: -19 ± 2 kJ/mol
barrier: 353 ± 2 kJ/mol

reactant: CO[SiH2:1][CH:2]=[C:3]=O
product: CO[SiH:1]1[CH2:2][C:3]1=O
bonds: broken Si1–H4; formed Si1–C3, C2–H4
reaction energy: 149 ± 2 kJ/mol
barrier: 366 ± 2 kJ/mol

reactant: CO[SiH2][CH:1]=C=[O:2]
product: CO[SiH2][C:1]#C[OH:2]
bonds: broken C1–H3; formed O2–H3
reaction energy: 132 ± 2 kJ/mol
barrier: 381 ± 2 kJ/mol